Calculated reactions, lowest barriers found (gas phase, no zero-point energy; relative to the pair in contact; products in contact; ±9 kJ/mol)

reactant: CSCN=C=O.O=[N+]=O
product: C/[S+]=C/N=C=O.O=NO
barrier: 81 kJ/mol
reaction energy: -204 kJ/mol